Calculated reaction energies (gas phase, electronic energies; products apart; closed-shell steps only)

Reactant: C[C@]1(N)CO[C@@H]1CF
Product: C/C(N)=C\CF.C=O
Reaction energy: +0.30 ± 0.02 eV

Reactant: C[C@]1(N)CO[C@@H]1CF
Product: CC(=N)COCCF
Reaction energy: -0.25 ± 0.02 eV

Reactant: C[C@H]1/C(=N\C#CF)[C@H]1O
Product: CC1=C(N=C=CF)C1O
Reaction energy: -0.55 ± 0.03 eV

Reactant: CNC1(C)OC(=O)S1
Product: CNC(C)=S.O=C=O
Reaction energy: -0.88 ± 0.02 eV

Reactant: CNC1(C)OC(=O)S1
Product: CNC(C)=O.O=C=S
Reaction energy: -0.79 ± 0.02 eV

Reactant: C[C@H](Cl)C[C@@H]1CO1
Product: C/C=C/C1CO1.Cl
Reaction energy: +0.84 ± 0.02 eV

Reactant: C[C@H](Cl)C[C@@H]1CO1
Product: C=CCC1CO1.Cl
Reaction energy: +0.96 ± 0.02 eV

Reactant: C[C@H](Cl)C[C@@H]1CO1
Product: CC(Cl)CCC=O
Reaction energy: -0.99 ± 0.02 eV

Reactant: C[C@H](Cl)C[C@@H]1CO1
Product: CC(Cl)/C=C/CO
Reaction energy: -0.39 ± 0.02 eV

Reactant: C[C@H](Cl)C[C@@H]1CO1
Product: CC(=O)CC(C)Cl
Reaction energy: -1.21 ± 0.02 eV

Reactant: C[C@H](Cl)C[C@@H]1CO1
Product: CC(Cl)/C=C\CO
Reaction energy: -0.32 ± 0.02 eV

Reactant: C[C@H](Cl)C[C@@H]1CO1
Product: C[C@]1(Cl)C[C@@H]1CO
Reaction energy: -0.08 ± 0.02 eV

Reactant: C[C@H](Cl)C[C@@H]1CO1
Product: C[C@H](CCl)[C@@H]1CO1
Reaction energy: +0.07 ± 0.02 eV

Reactant: C=CC(=C)/N=C/P
Product: C=CC1=NC(P)C1
Reaction energy: +0.06 ± 0.02 eV

Reactant: C=CC(=C)/N=C/P
Product: P/C=N/C1=CCC1
Reaction energy: +0.33 ± 0.02 eV

Reactant: C=CC(=C)/N=C/P
Product: C=CC(=C)NC=P
Reaction energy: -0.24 ± 0.02 eV

Reactant: C=CC(=C)/N=C/P
Product: C=C/C(C)=N/C=P
Reaction energy: -0.20 ± 0.02 eV

Reactant: S=C(Cl)C1=CCON1
Product: N=C(CC=O)C(=S)Cl
Reaction energy: -1.63 ± 0.02 eV

Reactant: S=C(Cl)C1=CCON1
Product: [SH+]=C(Cl)C1=CCO[N-]1
Reaction energy: +1.64 ± 0.09 eV

Reactant: S=C(Cl)C1=CCON1
Product: ClS[C]C1=CCON1
Reaction energy: +1.16 ± 0.02 eV

Reactant: S=C(Cl)C1=CCON1
Product: C=C/C(=[NH+]\[O-])C(=S)Cl
Reaction energy: 0.00 ± 0.03 eV

Reactant: S=C(Cl)C1=CCON1
Product: [S-]/C(Cl)=C1\C=CO[NH2+]1
Reaction energy: +1.06 ± 0.02 eV

Reactant: CON(C)C1(C#CPC)CC1
Product: C=O.CC/C(C#CPC)=N\C
Reaction energy: -1.30 ± 0.03 eV

Reactant: CON(C)C1(C#CPC)CC1
Product: CON(C)C1(C2=CP2C)CC1
Reaction energy: +0.04 ± 0.03 eV

Reactant: CON(C)C1(C#CPC)CC1
Product: C#CC1(N(C)OC)CC1.C=P
Reaction energy: +1.64 ± 0.03 eV

Reactant: CC1=NO[C@]2(F)CC[C@@]1(Br)C2
Product: C/C(=N/O)C1(Br)CC=C(F)C1
Reaction energy: +0.65 ± 0.03 eV

Reactant: CC1=NO[C@]2(F)CC[C@@]1(Br)C2
Product: C=C(F)CC/C(Br)=C(/C)N=O
Reaction energy: +1.77 ± 0.03 eV

Reactant: CC1=NO[C@]2(F)CC[C@@]1(Br)C2
Product: C[C@@H](N=O)[C@@]1(Br)CC=C(F)C1
Reaction energy: +1.31 ± 0.03 eV

Reactant: CC1=NO[C@]2(F)CC[C@@]1(Br)C2
Product: C/N=C1/O[C@]2(F)CC[C@@]1(Br)C2
Reaction energy: -0.81 ± 0.03 eV

Reactant: CC1=NO[C@]2(F)CC[C@@]1(Br)C2
Product: CC1=NOC2=CCC1(Br)C2.F
Reaction energy: +2.44 ± 0.03 eV

Reactant: CC1=NO[C@]2(F)CC[C@@]1(Br)C2
Product: C[C@H](N=O)[C@]1(Br)C=C(F)CC1
Reaction energy: +1.20 ± 0.03 eV